Lowest calculated barriers found (electronic energies, gas phase; reactants and products apart; closed-shell steps only; ±4 kJ/mol)

CSC1=N[SiH2]1.Clc1cc(Cl)sn1
* CSC1=N[Si@@H]1N1S[C@H](Cl)C=C1Cl, barrier 175 kJ/mol   reaction energy -77 kJ/mol  (addition)
* CSC1=N[Si@@H]1[C@]1(Cl)C=C(Cl)NS1, barrier 187 kJ/mol   reaction energy -19 kJ/mol  (addition)
* CS[C@@]12[SiH2]N1[C@]1(Cl)C=C(Cl)N2S1, barrier 189 kJ/mol   reaction energy 117 kJ/mol  ([4+2] cycloaddition)
* CSC1=[SiH]N1C1(Cl)C=C(Cl)SN1, barrier 202 kJ/mol   reaction energy 99 kJ/mol  (addition)
* CSC1=[SiH]N1[C@@H]1C(Cl)=NS[C@H]1Cl, barrier 213 kJ/mol   reaction energy 51 kJ/mol  (addition)
N=CC1CC1=N.NOC1(S)CN1
* CC(C#N)C=N.NOC1(S)CN1, barrier 213 kJ/mol   reaction energy -155 kJ/mol